Calculated reactions, lowest barriers found (gas phase, electronic energies; reactants and products apart)

Start: CC(C)OC=C=C=O
→ C=CC.O=C=CC=O: activation energy 44.0 ± 0.3 kcal/mol; energy change 2.6 ± 0.3 kcal/mol
→ C#CC=O.CC(C)=O: activation energy 57.4 ± 0.3 kcal/mol; energy change 18.8 ± 0.3 kcal/mol


Start: CC/C=C\CSCSC
→ C=CCCC.CSC=S: activation energy 39.7 ± 0.6 kcal/mol; energy change 12.0 ± 0.6 kcal/mol


Start: CC1=C(N=O)CCCC1
→ CC12CCCCC1=NO2: activation energy 38.0 ± 0.6 kcal/mol; energy change 1.2 ± 0.7 kcal/mol
→ C1CCC2CON=C2C1: activation energy 62.2 ± 0.6 kcal/mol; energy change -18.5 ± 0.6 kcal/mol


Start: O=C=C(Cl)C=S.OC1(F)OCO1
→ O=C(OC1(F)OCO1)/C(Cl)=C\S: activation energy 5.1 ± 0.8 kcal/mol; energy change -30.5 ± 0.8 kcal/mol